Isomers, calculated energies in eV (electronic energies, gas phase; best shapes found; machine-learned potential, ±0.02 eV)

Cc1cn[nH]c1S ≈ Cc1c[nH]nc1S < Cc1c[nH][nH]c1=S < CC1(C=N)SC1=N < CC1=C([S-])[NH+]=NC1 < C/C(C=N)=C1/NS1
0.00, 0.00, 0.36, 0.94, 1.67, 1.83